Calculated reaction path (electronic energies, gas phase; ±1.5 kcal/mol)

CN[C@H](C)/C(Cl)=C(/Cl)[C@@H]1CO1 → CN[C@H](C)[C@@H](Cl)/C(Cl)=C\C=O

22
reactant, positions in Å
C -1.1 2.3 -0.9
N 0.1 1.5 -0.6
C -0.0 0.7 0.6
C -0.2 1.6 1.8
C 1.2 -0.2 0.7
Cl 2.6 0.6 1.2
C 1.2 -1.5 0.4
Cl 2.6 -2.4 0.7
C 0.1 -2.2 -0.1
C 0.1 -2.8 -1.5
O -0.7 -1.6 -1.2
H -1.2 3.1 -0.2
H -1.0 2.7 -1.9
H -2.0 1.7 -0.9
H 0.2 0.8 -1.4
H -0.9 -0.0 0.5
H -0.2 1.0 2.7
H 0.5 2.3 1.8
H -1.2 2.0 1.8
H -0.5 -2.8 0.6
H 1.0 -2.6 -2.1
H -0.4 -3.7 -1.7

22
transition state, 51.6 kcal/mol above the reactant
C -0.9 2.2 -1.3
N 0.3 1.4 -1.0
C 0.1 0.6 0.2
C -0.1 1.4 1.5
C 1.3 -0.3 0.4
Cl 2.8 0.4 0.5
C 1.1 -1.6 1.0
Cl 2.0 -2.1 2.4
C 0.2 -2.5 0.5
C -0.4 -2.2 -0.9
O -1.7 -1.9 -0.7
H -1.0 3.0 -0.6
H -0.7 2.7 -2.3
H -1.8 1.6 -1.3
H 0.5 0.8 -1.7
H -0.8 -0.1 0.1
H -0.2 0.8 2.3
H 0.8 2.1 1.6
H -1.0 2.0 1.4
H -0.1 -3.4 1.0
H 0.2 -1.3 -1.2
H -0.2 -3.0 -1.6

22
product, -20.4 kcal/mol relative to the reactant
C -0.7 2.6 -1.0
N 0.3 1.6 -0.9
C 0.1 0.6 0.1
C 0.2 1.3 1.5
C 1.0 -0.5 -0.1
Cl 2.7 -0.1 0.1
C 0.7 -1.7 0.8
Cl 1.3 -1.8 2.4
C -0.1 -2.8 0.4
C -0.7 -2.9 -0.9
O -1.5 -3.8 -1.2
H -0.6 3.4 -0.2
H -0.6 3.2 -2.0
H -1.7 2.2 -1.0
H 0.4 1.1 -1.8
H -1.0 0.2 0.0
H -0.1 0.6 2.3
H 1.2 1.7 1.6
H -0.6 2.1 1.6
H -0.3 -3.6 1.1
H 0.9 -0.9 -1.1
H -0.5 -2.1 -1.7

Changing bonds at start, saddle and product (Å; atoms numbered as listed): C9–O11 1.43, 2.31, 2.35; C10–H21 1.08, 1.13, 2.62; C5–H21 3.69, 2.18, 1.09